Calculated relative energies of isomers, kJ/mol (gas phase, electronic energies; best shapes found; from a machine-learned potential, ±2 kJ/mol)

C=C(C(C)N)N(C)C < C[C@@H]1N[C@@]1(C)N(C)C < C=C([C-](C)N)[NH+](C)C < [CH-]=C(C(C)N)[NH+](C)C
0, 43, 202, 260

CN[C@@H]1C[C@@H](C)SC1=N < C=CCC(NC)C(N)=S < C=CCC(NC)C(=N)S < C=CCS/C(N)=C\NC
0, 36, 84, 102